Calculated reactions, lowest barriers found (gas phase, electronic energies; products apart; ±2 kJ/mol)

# COC/C(C)=C\PC

| product | reaction energy (kJ/mol) | barrier (kJ/mol) |
|---|---|---|
| C=C(C)CPC.C=O | +39 | 209 |
| C=C(C)/C=P/C.CO | +46 | 217 |
| COCC(C)/C=P\C | +4 | 306 |